Calculated relative energies of isomers, kcal/mol (electronic energies, gas phase; best shapes found; machine-learned potential, ±0.6 kcal/mol)

COC(=O)N(C)CC#N < CO/C(O)=[N+](\C)[CH-]C#N < C/N=C/[C]/N=C(\O)OC < COC1(O)N=C=CN1C
0.0, 51.7, 77.2, 81.8

---

CC[C@@H]1CO[C@@H](C)O1 < CCC(CO)CC=O < C=COC(CC)CO
0.0, 1.1, 16.2